Lowest calculated barriers found (gas phase, no zero-point energy; reactants and products apart; from a machine-learned potential, ±0.6 kcal/mol)

**C=C[C@@](O)(Cl)[C@@H](C)Br**

| product | barrier (kcal/mol) | reaction energy (kcal/mol) |
|---|---|---|
| C=CC(=O)C(C)Br.Cl | 34.9 | 7.1 |
| C=C/C(O)=C(\C)Br.Cl | 37.8 | 13.3 |
| Br.C=CC(O)(Cl)C=C | 55.4 | 24.8 |
| Br.C=CC(C)C(=O)Cl | 58.8 | 4.6 |
| C/C=C(\O)Cl.C=CBr | 64.2 | 28.4 |
| C/C=C(/O)Cl.C=CBr | 65.3 | 28.8 |
| C=C=C(Cl)C(C)Br.O | 85.0 | 29.6 |
| C=CC(=O)Cl.CCBr | 90.5 | 7.2 |

**B[C@@]1(F)CCN(N)[C@@H]1N**

| product | barrier (kcal/mol) | reaction energy (kcal/mol) |
|---|---|---|
| B.NC1C(F)=CCN1N | 35.7 | 35.5 |
| BC1=CCN(N)C1N.F | 51.8 | 6.8 |
| BC(F)(C=N)CCNN | 59.4 | 18.4 |

**C=C(S)/C=C\C.O=c1ooo[nH]cc1Cl**

| product | barrier (kcal/mol) | reaction energy (kcal/mol) |
|---|---|---|
| C/C=C\C(=S)C[C@@H]1NOOOC(=O)[C@H]1Cl | 27.4 | -24.8 |
| C/C=C\C(=S)CC1(Cl)CNOOOC1=O | 32.1 | -23.9 |
| C/C=C\C(=S)COC1OOONC=C1Cl | 45.4 | 7.9 |

**C#[N+][O-].C=CCC(=O)SC**

| product | barrier (kcal/mol) | reaction energy (kcal/mol) |
|---|---|---|
| CSC(=O)CC1CC=NO1 | 12.7 | -47.7 |
| CSC(=O)CC1C=NOC1 | 14.8 | -45.2 |
| C=CCC(=O)O/N=C\SC | 19.1 | -32.6 |
| C=[N+]([O-])C/C=C/C(=O)SC | 35.4 | -21.3 |
| C#N.C=CCC(=O)S(C)=O | 49.8 | -25.2 |